Easiest reactions found, calculated (gas phase, no zero-point energy; products apart; closed-shell steps only; machine-learned potential)

CC1=C(C)[C@]2(N)O[C@@H]2N1
→ CC1=[NH+]C([O-])C(N)=C1C: barrier 8.7 ± 0.6 kcal/mol   ΔE -0.4 ± 0.7 kcal/mol
→ CC1=C(C)C(=O)C(N)N1: barrier 29.6 ± 0.6 kcal/mol   ΔE -27.4 ± 0.6 kcal/mol
→ CC1=NCOC(N)=C1C: barrier 63.9 ± 0.7 kcal/mol   ΔE -17.8 ± 0.6 kcal/mol
→ CC1=C(N)OC=NC1C: barrier 70.9 ± 0.6 kcal/mol   ΔE -13.9 ± 0.6 kcal/mol

---

CN(C)C(N)CON
→ CNC.N=CCON: barrier 52.5 ± 0.6 kcal/mol   ΔE 18.6 ± 0.6 kcal/mol
→ C[NH+](C)C(N)[CH-]ON: barrier 68.5 ± 0.6 kcal/mol   ΔE 55.5 ± 0.6 kcal/mol

---

C[C@@H]1[C@@H]2S[C@H]12
→ C/C=C/C=S: barrier 29.4 ± 0.3 kcal/mol   ΔE -28.7 ± 0.3 kcal/mol
→ [CH]S/C=C\C: barrier 53.6 ± 0.4 kcal/mol   ΔE 25.6 ± 0.3 kcal/mol
→ C[C@]12C[C@H]1S2: barrier 67.4 ± 0.4 kcal/mol   ΔE -2.5 ± 0.4 kcal/mol